Calculated reactions, lowest barriers found (electronic energies, gas phase; products apart)

Reactant: C/C=C(\C=S)N(C)C
Product: C=C/C(=C\S)N(C)C
Barrier: 29 ± 1 kcal/mol
Reaction energy: +1 ± 1 kcal/mol

Reactant: C/C=C(\C=S)N(C)C
Product: CC1SC=C1N(C)C
Barrier: 33 ± 2 kcal/mol
Reaction energy: -2 ± 1 kcal/mol

Reactant: C/C=C(\C=S)N(C)C
Product: C=CC1(N(C)C)CS1
Barrier: 49 ± 1 kcal/mol
Reaction energy: 0 ± 1 kcal/mol

Reactant: C/C=C(\C=S)N(C)C
Product: C=NC.CC=C=CS
Barrier: 69 ± 1 kcal/mol
Reaction energy: +32 ± 1 kcal/mol